[1,2] hydrogen shift, calculated barrier and reaction energy (electronic energies, gas phase; closed-shell steps only)

barrier, reaction energy in kJ/mol
CC1CNC=C1CP → C[C@@H]1CN[C][C@@H]1CP: 267 ± 2, 125 ± 2
C/C(=N/P)C1CC1 → C/C(=[NH+]/[PH-])C1CC1: 218 ± 2, 61 ± 2
CC1=NOCC=N1 → CC1=N[OH+]C=C[N-]1: 324 ± 2, 188 ± 2
COCC1C=CC=C1 → [CH2-][OH+]CC1C=CC=C1: 375 ± 1, 350 ± 1
N#CC1(C#N)CC2CN2S1 → N#CC1(C#N)CC2[CH-][NH+]2S1: 302 ± 3, 228 ± 3
CC/C(O)=C1\OCCS1 → CCC([O-])C1=[S+]CCO1: 264 ± 3, 166 ± 3